Computed reactions, easiest found (gas phase, electronic energies; reactants and products apart; closed-shell steps only)

C=C(C)C(=N)COCC

| product | barrier (kcal/mol) | reaction energy (kcal/mol) | kind |
|---|---|---|---|
| C=C(C)/C(N)=C\OCC | 86.0 ± 0.6 | 6.4 ± 0.6 | [1,3] hydrogen shift |

* * *

CSN(C)N=S.P[C@@H]1C[C@@H]2C[C@@H]21

| product | barrier (kcal/mol) | reaction energy (kcal/mol) | kind |
|---|---|---|---|
| CSN(C)N(S)P[C@@H]1C[C@@H]2C[C@@H]21 | 38.4 ± 2.2 | -20.3 ± 0.8 | addition |

* * *

C=CC(C)(C)C(=O)Br

| product | barrier (kcal/mol) | reaction energy (kcal/mol) | kind |
|---|---|---|---|
| CC1(C)C(=O)CC1Br | 66.2 ± 0.6 | 4.6 ± 0.6 |  |
| Br.C=C1C(=O)C1(C)C | 72.2 ± 0.6 | 55.7 ± 0.6 | loss of hydrogen bromide |
| C#C.CC(C)=C(O)Br | 76.4 ± 0.6 | 56.2 ± 0.6 | loss of acetylene |
| C=CC(C)(Br)C(C)=O | 77.4 ± 0.6 | 4.2 ± 0.6 |  |
| C[C@@H]1C[C@]1(C)C(=O)Br | 83.5 ± 2.1 | 2.5 ± 0.6 |  |
| C=C1C(C)(C)C1(O)Br | 86.6 ± 0.6 | 36.7 ± 0.6 |  |

* * *

O=C1OC2(O)CC2=C1CF

| product | barrier (kcal/mol) | reaction energy (kcal/mol) | kind |
|---|---|---|---|
| C=C(C(=O)O)C(=C=O)CF | 3.6 ± 0.7 | -55.0 ± 0.7 |  |